Computed reactions and barriers (gas phase, no zero-point energy; reactants and products apart; closed-shell steps only)

reactant: C(=[CH2:3])[OH:4].C1[CH:1]=[CH:2]1
product: C([CH2:3][CH:1]1C[CH2:2]1)=[O:4]
bonds: broken O4–H5; formed C1–C3, C2–H5
reaction energy: -59.0 ± 0.2 kcal/mol
barrier: 16.3 ± 0.3 kcal/mol

reactant: BO/N=[CH:1]/C(C=C)=[O:2]
product: BON=[C:1]=C(C=C)[OH:2]
bonds: broken C1–H3; formed O2–H3
reaction energy: 27.1 ± 0.6 kcal/mol
barrier: 66.5 ± 0.6 kcal/mol

reactant: BO/N=C/C(=[O:1])[CH:2]=C
product: BO/N=C/C([OH:1])=[C:2]=C
bonds: broken C2–H3; formed O1–H3
reaction energy: 20.7 ± 0.6 kcal/mol
barrier: 74.3 ± 0.6 kcal/mol

reactant: C=C[CH:1]([CH2:2][F:3])[SiH2:4]C
product: C=C[CH:1]=[CH2:2].C[SiH2:4][F:3]
bonds: broken C1–Si4, C2–F3; formed F3–Si4
reaction energy: -25.1 ± 0.5 kcal/mol
barrier: 33.2 ± 0.5 kcal/mol

reactant: C=C[CH:1]([SiH2]C)[CH2:2][F:3]
product: C=C[C:1]([SiH2]C)=[CH2:2].[FH:3]
bonds: broken C1–H4, C2–F3; formed F3–H4
reaction energy: 8.3 ± 0.5 kcal/mol
barrier: 58.0 ± 0.5 kcal/mol

reactant: FC[CH:2](C=[CH2:1])[SiH2:3][CH3:4]
product: FC/[CH:2]=C\[CH3:1].[SiH2:3]=[CH2:4]
bonds: broken C2–Si3, C4–H5; formed C1–H5
reaction energy: 52.1 ± 0.5 kcal/mol
barrier: 59.8 ± 0.5 kcal/mol

reactant: C[SiH2:3]C(CF)[CH:2]=[CH2:1]
product: C[Si@@H:3]1[C@H](CF)[CH2:2][CH2:1]1
bonds: broken Si3–H4; formed C1–Si3, C2–H4
reaction energy: -7.0 ± 0.5 kcal/mol
barrier: 85.8 ± 0.6 kcal/mol

reactant: FCC([SiH2][CH3:3])[CH:2]=[CH2:1]
product: FCC1[SiH2][CH2:3][CH2:1][CH2:2]1
bonds: broken C3–H4; formed C1–C3, C2–H4
reaction energy: -13.0 ± 0.5 kcal/mol
barrier: 99.8 ± 0.5 kcal/mol